Calculated reaction energies (gas phase, no zero-point energy; products apart, ions in contact; closed-shell steps only; ±0.8 kcal/mol)

reactant: CC(C)[CH-]C#N
product: [CH2-]C(C)CC#N
reaction energy: +26 kcal/mol

reactant: CC(C)[CH-]C#N
product: C[C-](C)CC#N
reaction energy: +23 kcal/mol

reactant: CC(C)[CH-]C#N
product: C#C[NH-].C=CC
reaction energy: +45 kcal/mol

reactant: CC(C)[CH-]C#N
product: CC(C)C#C[NH-]
reaction energy: +29 kcal/mol


reactant: COCN(C)C(=O)Br
product: C=NC.COC(=O)Br
reaction energy: +21 kcal/mol

reactant: COCN(C)C(=O)Br
product: COC/N=C(\Br)OC
reaction energy: +22 kcal/mol

reactant: COCN(C)C(=O)Br
product: C=O.CN(C)C(=O)Br
reaction energy: +13 kcal/mol

reactant: COCN(C)C(=O)Br
product: C=NC(=O)Br.COC
reaction energy: +33 kcal/mol

reactant: COCN(C)C(=O)Br
product: CN1COCC1(O)Br
reaction energy: +9 kcal/mol

reactant: COCN(C)C(=O)Br
product: CO[C@H]1N(C)[C@@]1(O)Br
reaction energy: +39 kcal/mol


reactant: O=S(=O)(O)OCC(O)CC(F)(F)F
product: O=S(=O)=O.OCC(O)CC(F)(F)F
reaction energy: +28 kcal/mol

reactant: O=S(=O)(O)OCC(O)CC(F)(F)F
product: O.O=S1(=O)OCC(CC(F)(F)F)O1
reaction energy: +12 kcal/mol

reactant: O=S(=O)(O)OCC(O)CC(F)(F)F
product: O.O=S(=O)(O)OC/C=C/C(F)(F)F
reaction energy: +19 kcal/mol

reactant: O=S(=O)(O)OCC(O)CC(F)(F)F
product: CC(F)(F)F.O=CCOS(=O)(=O)O
reaction energy: +14 kcal/mol

reactant: O=S(=O)(O)OCC(O)CC(F)(F)F
product: COS(=O)(=O)O.O=CCC(F)(F)F
reaction energy: +21 kcal/mol


reactant: CC=C=NC1(F)C[SiH2]CC=N1
product: CCC#N.FC1=C[SiH2]CC=N1
reaction energy: -5 kcal/mol

reactant: CC=C=NC1(F)C[SiH2]CC=N1
product: CC=C=NC1=NC=C[SiH2]C1.F
reaction energy: +15 kcal/mol

reactant: CC=C=NC1(F)C[SiH2]CC=N1
product: CC=C=N.FC1=NC=C[SiH2]C1
reaction energy: +19 kcal/mol

reactant: CC=C=NC1(F)C[SiH2]CC=N1
product: C[C@H]1C=N[C@@]2(F)C[Si@@H]1CC=N2
reaction energy: -24 kcal/mol

reactant: CC=C=NC1(F)C[SiH2]CC=N1
product: CC=C=NC1=C[SiH2]CC=N1.F
reaction energy: +17 kcal/mol


reactant: CN(C)N1C(=O)CC(=O)NC1=O
product: CN(C)N1C(=O)CC(=O)N=C1O
reaction energy: +17 kcal/mol

reactant: CN(C)N1C(=O)CC(=O)NC1=O
product: CN(C)N1C(=O)CC(O)=NC1=O
reaction energy: +14 kcal/mol

reactant: CN(C)N1C(=O)CC(=O)NC1=O
product: C=NC.O=C1CC(=O)NC(O)=N1
reaction energy: +9 kcal/mol

reactant: CN(C)N1C(=O)CC(=O)NC1=O
product: CN(C)n1c(=O)cc(O)[nH]c1=O
reaction energy: +9 kcal/mol

reactant: CN(C)N1C(=O)CC(=O)NC1=O
product: CN(C)NC(=O)NC(=O)C=C=O
reaction energy: +36 kcal/mol

reactant: CN(C)N1C(=O)CC(=O)NC1=O
product: CC(=O)N(C(=O)N=C=O)N(C)C
reaction energy: +18 kcal/mol


reactant: N#CCC(O)COP(=O)(O)O
product: N#CCC1COP(O)(O)(O)O1
reaction energy: +7 kcal/mol

reactant: N#CCC(O)COP(=O)(O)O
product: C=C=N.O=CCOP(=O)(O)O
reaction energy: +43 kcal/mol

reactant: N#CCC(O)COP(=O)(O)O
product: N#C/C=C\COP(=O)(O)O.O
reaction energy: +14 kcal/mol

reactant: N#CCC(O)COP(=O)(O)O
product: CC#N.O=CCOP(=O)(O)O
reaction energy: +15 kcal/mol